Lowest calculated barriers found (gas phase, electronic energies; products apart; closed-shell steps only; from a machine-learned potential, ±0.5 kcal/mol)

Reactions of CN(C)C(=O)CBr

| product | barrier (kcal/mol) | reaction energy (kcal/mol) |
|---|---|---|
| CN(C)/C(O)=C\Br | 59.9 | 27.1 |
| C[NH+](C)/C([O-])=C/Br | 68.4 | 37.5 |
| C[NH+](C)/C([O-])=C\Br | 71.3 | 34.9 |
| C/N=C(\CBr)OC | 72.4 | 17.4 |
| Br.CN1CCC1=O | 78.7 | 15.0 |